Calculated reactions, lowest barriers found (electronic energies, gas phase; relative to separate molecules; products apart, ions in contact; from a machine-learned potential)

**CC(=S)[C@@]12C[C@@H]1OC2=C=O**
  C/C([S-])=C1/CC=[O+]C1=C=O   barrier 9.3 ± 0.7 kcal/mol   ΔE 0.7 ± 2.1 kcal/mol
**CC(C)(NC(O)=S)C(=O)O**
  CC1(C)NC(O)(S)OC1=O   barrier 41.2 ± 0.7 kcal/mol   ΔE 13.6 ± 0.7 kcal/mol
  CC(C)(N)C(=O)O.O=C=S   barrier 41.7 ± 0.7 kcal/mol   ΔE -0.8 ± 0.7 kcal/mol
  CC(C)(/N=C(\O)S)C(=O)O   barrier 43.7 ± 0.7 kcal/mol   ΔE 17.4 ± 0.7 kcal/mol
  CC(C)(N=C=S)C(=O)O.O   barrier 57.1 ± 0.7 kcal/mol   ΔE 16.9 ± 0.7 kcal/mol
  CC(C)=NC(O)=S.O.[C-]#[O+]   barrier 70.3 ± 0.7 kcal/mol   ΔE 37.6 ± 0.7 kcal/mol
**C=C1CS[C@@]12CS[C@@H]2O**
  C=C1CSC1(C=O)CS   barrier 38.7 ± 0.7 kcal/mol   ΔE -3.5 ± 0.6 kcal/mol
  C=C1C[SH+][C-]1CSC=O   barrier 54.0 ± 0.6 kcal/mol   ΔE 43.0 ± 0.6 kcal/mol
  C=C(CS)C1=CSC1O   barrier 57.5 ± 2.1 kcal/mol   ΔE 3.4 ± 0.6 kcal/mol
  C=C1CSC1=C.OC=S   barrier 58.6 ± 0.7 kcal/mol   ΔE 15.3 ± 0.7 kcal/mol
  CC1=C(CSC=O)SC1   barrier 63.4 ± 0.6 kcal/mol   ΔE -10.3 ± 0.6 kcal/mol
**C1=CCC=C1.Fc1ccc(-c2ccccn2)cc1**
  FC1=C[C@@H]2C(=C3N=CC=C[C@@H]3[C@H]3CC=C[C@H]32)C=C1   barrier 39.5 ± 1.3 kcal/mol   ΔE 14.3 ± 1.3 kcal/mol
**C=CO.Clc1ccccn1**
  O=CCC1C=CC=C(Cl)N1   barrier 27.8 ± 0.7 kcal/mol   ΔE 1.2 ± 0.7 kcal/mol
  O[C@@H]1C[C@H]2C=C[C@@H]1C(Cl)=N2   barrier 30.6 ± 0.7 kcal/mol   ΔE -5.3 ± 0.7 kcal/mol
  O[C@@H]1C[C@]2(Cl)C=C[C@H]1C=N2   barrier 32.2 ± 0.7 kcal/mol   ΔE -3.2 ± 0.7 kcal/mol
  O[C@@H]1C[C@H]2C=C[C@]1(Cl)N=C2   barrier 34.1 ± 0.7 kcal/mol   ΔE -2.0 ± 0.7 kcal/mol
  O[C@@H]1C[C@@H]2C=CN1C(Cl)=C2   barrier 42.6 ± 0.7 kcal/mol   ΔE 14.4 ± 0.7 kcal/mol
  O=CCC1(Cl)CC=CC=N1   barrier 43.7 ± 0.7 kcal/mol   ΔE -0.6 ± 0.7 kcal/mol
  O=CCC1C=C(Cl)N=CC1   barrier 45.4 ± 0.7 kcal/mol   ΔE 3.1 ± 0.7 kcal/mol
  O=CCC1C=NC(Cl)=CC1   barrier 47.1 ± 0.7 kcal/mol   ΔE 2.3 ± 0.7 kcal/mol
  O[C@@H]1CN2C=C[C@@H]1C=C2Cl   barrier 48.7 ± 0.7 kcal/mol   ΔE 16.3 ± 0.7 kcal/mol
  O=CC[C@@H]1C=CC=N[C@H]1Cl   barrier 51.7 ± 0.7 kcal/mol   ΔE 2.8 ± 0.7 kcal/mol
**CC(=O)Oc1ccccn1.CN**
  CNC(C)=O.Oc1ccccn1   barrier 23.0 ± 0.8 kcal/mol   ΔE -13.6 ± 0.8 kcal/mol
  CNC(C)(O)Oc1ccccn1   barrier 29.5 ± 0.8 kcal/mol   ΔE -7.0 ± 0.8 kcal/mol
  CC(=O)OC1=NC(CN)C=CC1   barrier 61.2 ± 0.9 kcal/mol   ΔE 1.5 ± 0.8 kcal/mol
  C=[NH2+].CC(=O)OC1=CCC=C[N-]1   barrier 71.1 ± 2.3 kcal/mol   ΔE 70.1 ± 2.2 kcal/mol
**C#N.c1ccc(C2CO2)nc1**
  C1=C[C@@H]2C=N[C@H]1N=C2[C@@H]1CO1   barrier 38.7 ± 0.8 kcal/mol   ΔE 14.7 ± 0.8 kcal/mol
  C1=C[C@]2([C@@H]3CO3)N=C[C@H]1C=N2   barrier 39.9 ± 0.8 kcal/mol   ΔE 17.0 ± 0.8 kcal/mol
  C1=C[C@@H]2N=C[C@H]1N=C2[C@@H]1CO1   barrier 40.8 ± 0.8 kcal/mol   ΔE 15.7 ± 0.8 kcal/mol
  N#C[C@@]1([C@@H]2CO2)C=CCC=N1   barrier 52.7 ± 0.8 kcal/mol   ΔE 9.7 ± 0.8 kcal/mol
  N#C[C@@H]1C=C[C@@H]([C@@H]2CO2)N=C1   barrier 53.6 ± 0.8 kcal/mol   ΔE 10.3 ± 0.8 kcal/mol
  N=CC1C=CC=N/C1=C1\CO1   barrier 60.6 ± 0.8 kcal/mol   ΔE 30.3 ± 0.8 kcal/mol
  C=NC1C=CC=N/C1=C1\CO1   barrier 65.3 ± 0.8 kcal/mol   ΔE 37.2 ± 0.8 kcal/mol
**C[C@@H]1C[SiH2]N(C)[C@]1(F)NO**
  CC1C[SiH2]N(C)/C1=N\O.F   barrier 25.3 ± 0.7 kcal/mol   ΔE 2.6 ± 0.7 kcal/mol
  CN[SiH2]CC(C)/C(F)=N/O   barrier 61.4 ± 0.7 kcal/mol   ΔE 6.9 ± 0.7 kcal/mol
**C=CC=C.Oc1ccccn1**
  C=C[C@@H]1C[C@@H]2C=C[C@H]1N=C2O   barrier 34.9 ± 0.8 kcal/mol   ΔE -4.2 ± 0.8 kcal/mol
  C=C[C@@H]1C[C@H]2C=C[C@]1(O)N=C2   barrier 38.9 ± 0.8 kcal/mol   ΔE 4.0 ± 0.8 kcal/mol
  O[C@@]12CC=CC[C@@H]1C=CC=N2   barrier 41.5 ± 0.8 kcal/mol   ΔE -5.5 ± 0.8 kcal/mol
  C/C=C\Cc1cccnc1O   barrier 43.9 ± 0.8 kcal/mol   ΔE -23.3 ± 0.8 kcal/mol
  C=CCCC1C=CC=NC1=O   barrier 45.2 ± 0.8 kcal/mol   ΔE 3.9 ± 0.8 kcal/mol
  C=C=CCC1C=C(O)N=CC1   barrier 69.0 ± 0.8 kcal/mol   ΔE 26.0 ± 0.8 kcal/mol
  C/C=C/Cc1cccnc1O   barrier 77.3 ± 0.8 kcal/mol   ΔE -24.3 ± 0.8 kcal/mol
**C=P.FCc1ccccn1**
  FCC1=N[C@@H]2C=C[C@H]1PC2   barrier 14.5 ± 0.7 kcal/mol   ΔE -14.6 ± 0.7 kcal/mol
  FC[C@@]12C=C[C@@H](C=N1)PC2   barrier 14.6 ± 0.7 kcal/mol   ΔE -14.7 ± 0.7 kcal/mol
  FCC1=N[C@@H]2C=C[C@H]1CP2   barrier 15.5 ± 0.7 kcal/mol   ΔE -12.8 ± 0.7 kcal/mol
  FCC1=CC2C=CN1PC2   barrier 26.9 ± 0.7 kcal/mol   ΔE -1.1 ± 0.7 kcal/mol
  FCC1=CC2C=CN1CP2   barrier 28.3 ± 0.8 kcal/mol   ΔE 6.9 ± 0.7 kcal/mol
  C=P[C@@H]1C=C[C@@H](CF)N=C1   barrier 42.0 ± 0.8 kcal/mol   ΔE 6.3 ± 0.7 kcal/mol
  C=PC1C=NC(CF)=CC1   barrier 42.2 ± 0.7 kcal/mol   ΔE 4.9 ± 0.7 kcal/mol
**CC(O)/C=C1\CO1**
  C/C=C/C(=O)CO   barrier 30.7 ± 0.3 kcal/mol   ΔE -36.8 ± 0.3 kcal/mol
  CC(=O)/C=C(\C)O   barrier 40.2 ± 0.3 kcal/mol   ΔE -44.6 ± 0.3 kcal/mol
  C=C1CO1.CC=O   barrier 71.8 ± 0.3 kcal/mol   ΔE 14.5 ± 0.3 kcal/mol
  CC(O)C#CCO   barrier 75.7 ± 0.3 kcal/mol   ΔE -3.9 ± 0.3 kcal/mol
**O=C(F)C(=O)N1CC1=O**
  O=C1CN=C(C(=O)F)O1   barrier 14.3 ± 0.6 kcal/mol   ΔE -36.3 ± 0.6 kcal/mol
  O=C1COC(C(=O)F)=N1   barrier 36.0 ± 0.7 kcal/mol   ΔE -29.4 ± 0.6 kcal/mol
  O=C(F)C(=O)OC1=NC1   barrier 57.4 ± 0.6 kcal/mol   ΔE 16.7 ± 0.6 kcal/mol